[1,3] shift of a group, calculated (gas phase, electronic energies; closed-shell steps only)

barrier, reaction energy in kcal/mol
OCC(=S)OCBr | O=C(CO)SCBr | 53 ± 1 | -11 ± 1
N#CN(C=S)[C@@H]1OCO[C@H]1O | N#C/N=C/S[C@@H]1OCO[C@H]1O | 46 ± 1 | 5 ± 1
CCC1=C[C@@H]2C[C@@]1(C)O2 | CCC1=C(C)O[C@H]2C[C@@H]12 | 35 ± 1 | -18 ± 1
CC1(COC#N)C=N1 | CC1(CN=C=O)C=N1 | 54 ± 1 | -24 ± 1
CCC(=C=O)C(C)NC | C/C=C(/CC)C(=O)NC | 37 ± 1 | -25 ± 1
COC(=S)CF | C=C(OC)SF | 78 ± 2 | 25 ± 1
C=C(C=N)SC(=O)F | N=CC(=S)CC(=O)F | 56 ± 1 | -4 ± 1
CCCOC(=S)CC(F)(F)F | CCCSC(=O)CC(F)(F)F | 50 ± 1 | -12 ± 1
O=CCC(=S)OCCl | O=CCC(=O)SCCl | 52 ± 1 | -11 ± 1
COC(=S)CB(O)O | C=C(OC)SB(O)O | 34 ± 1 | 4 ± 1
CC(=O)NCC(=S)OCS(C)=O | CC(=O)NCC(=O)SCS(C)=O | 51 ± 1 | -13 ± 1
CC(=S)OCC(F)F | CC(=O)SCC(F)F | 50 ± 1 | -15 ± 1
CC(=S)OCCCl | CC(=O)SCCCl | 49 ± 1 | -14 ± 1
C=CC(Cl)(Cl)C(Cl)=C=S | C=C/C(Cl)=C(/Cl)C(=S)Cl | 39 ± 1 | -13 ± 1
[SiH3]CC(=S)OCCl | C=C(OCCl)S[SiH3] | 34 ± 1 | 1 ± 1